Calculated relative energies of isomers, kcal/mol (gas phase, no zero-point energy; best shapes found; ±0.5 kcal/mol)

isomer,energy
C=C([SiH3])C(C)CC,0.0
C=C([SiH3])CCCC,1.3
CC[C@@H]1C[C@]1(C)[SiH3],5.5
CCCCC(C)=[SiH2],19.8